Isomers, calculated energies in kcal/mol (gas phase, electronic energies; best shapes found; ±0.6 kcal/mol)

CC(C)(C)C1=CC(N)OC1  0.0
CC(C)(C)C(=C=CN)CO  26.9
CC(C)(C)C1=C(CN)OC1  27.4

CCC1(Br)C=CC=C1C  0.0
CCC1=CC=CC1(C)Br  0.4
CCC1C=CC(Br)=C1C  1.3
CCC1=C(Br)C=CC1C  1.5
CCC1(C)C=CC=C1Br  2.7
CC[C@@]12C[C@@H]1C=C[C@H]2Br  10.6